Loss of carbon monoxide, calculated (gas phase, electronic energies; products apart; closed-shell steps only; from a machine-learned potential)

(barrier, reaction energy; kcal/mol)
CNC(=C=O)C(C)N → C/N=C/C(C)N.[C-]#[O+]: 70.1 ± 0.6, -10.7 ± 0.6
C=C(C(C)=O)C(=O)Cl → C=C(Cl)C(C)=O.[C-]#[O+]: 67.0 ± 0.6, 9.9 ± 0.6
C=C(CF)[Si@H](C(=O)O)[C@@H](C)F → C=C(CF)[Si@H](O)[C@@H](C)F.[C-]#[O+]: 30.7 ± 0.8, -16.9 ± 0.8
O=C1O[C@H]2C[C@@H]1O2 → O=CCC=O.[C-]#[O+]: 37.7 ± 0.3, -8.7 ± 0.3
C[C@H]1COC(=O)[C@@]1(O)Br → CC(CO)C(=O)Br.[C-]#[O+]: 61.5 ± 0.6, 14.6 ± 0.7
O=C1CC=N[SiH](F)[SiH2]1 → F[SiH]1N=CC[SiH2]1.[C-]#[O+]: 43.4 ± 0.6, -2.7 ± 0.6
C[Si]1(ON)CCCC1=O → CCC[Si]1(C)NO1.[C-]#[O+]: 80.4 ± 0.6, 14.2 ± 0.6
CC(C(=O)F)C(C)(C)C → CC(F)C(C)(C)C.[C-]#[O+]: 88.2 ± 0.6, 16.0 ± 0.6